Dissociation, calculated barrier and reaction energy (gas phase, electronic energies; products in contact; closed-shell steps only)

barrier, reaction energy in kJ/mol
CC(C)(C)C(Cc1cccs1)C(=O)[O-] | CC(C)(C)[CH-]Cc1cccs1.O=C=O | 292 ± 9 | 287 ± 10
F[C@@]1(S)C[C@H]2C[C@H]21 | [F-].[SH+]=C1C[C@H]2C[C@@H]12 | 245 ± 2 | 210 ± 2
CC(C(=O)[O-])c1ccc(C(F)(F)F)cc1 | C[CH-]c1ccc(C(F)(F)F)cc1.O=C=O | 93 ± 5 | 91 ± 5
CC(C(=O)[O-])[N+](=O)[O-] | CC=[N+]([O-])[O-].O=C=O | 73 ± 2 | 56 ± 2
CC/C(=C(\C)N)C(C)Br | C/C=C(/CC)C(C)=[NH2+].[Br-] | 55 ± 3 | 33 ± 3
CC(C(=O)[O-])c1ccc(C#N)cc1 | C[CH-]c1ccc(C#N)cc1.O=C=O | 78 ± 4 | 73 ± 4
O=C([O-])C(CC1CCC1)[N+](=O)[O-] | O=C=O.[O-][N+]([O-])=CCC1CCC1 | 72 ± 4 | 65 ± 4
CC(C)C(C)C(=O)[O-] | C[CH-]C(C)C.O=C=O | 294 ± 9 | 287 ± 9
CS(=O)(=O)C(CO)C(=O)[O-] | CS(=O)([O-])=CCO.O=C=O | 129 ± 3 | 109 ± 3
CC(F)C(=O)[O-] | C[CH-]F.O=C=O | 313 ± 9 | 303 ± 9